Calculated relative energies of isomers, kJ/mol (gas phase, electronic energies; best shapes found; machine-learned potential, ±2 kJ/mol)

| isomer | energy |
|---|---|
| CC1=CCSC(=S)C1 | 0 |
| CC1=CCSC(S)=C1 | 12 |
| CC1=CC(S)SC=C1 | 24 |
| C=C/C(C)=C/C(=S)S | 70 |
| C=C/C(C)=C\C(=S)S | 77 |
| CC1=CC[SH+]C([S-])=C1 | 158 |